Calculated reaction path (electronic energies, gas phase; machine-learned potential, ±0.02 eV)

CSC(=C=C=O)CN → C=S.NCC#CC=O

15
reactant, positions in Å
C 1.30 -1.13 1.90
S 0.29 0.35 1.70
C -0.13 0.37 0.01
C 0.17 -0.54 -0.92
C 0.68 -1.63 -1.34
O 1.10 -2.60 -1.86
C -0.91 1.64 -0.33
N -1.76 1.57 -1.49
H 0.85 -1.75 2.67
H 2.30 -0.84 2.20
H 1.33 -1.67 0.96
H -0.17 2.43 -0.48
H -1.50 1.93 0.54
H -1.22 1.28 -2.29
H -2.46 0.85 -1.36

15
transition state, 2.25 eV above the reactant
C 1.30 -1.09 1.99
S 0.42 0.30 1.86
C -0.21 0.38 -0.33
C 0.20 -0.62 -0.97
C 0.97 -1.77 -0.69
O 1.39 -2.71 -1.29
C -0.95 1.67 -0.39
N -1.91 1.79 -1.47
H 0.84 -1.99 2.40
H 2.38 -1.06 1.98
H 1.21 -1.64 0.49
H -0.21 2.47 -0.48
H -1.46 1.83 0.56
H -1.46 1.63 -2.36
H -2.63 1.08 -1.37

15
product, +1.52 eV relative to the reactant
C 1.51 -0.99 3.11
S 0.64 0.22 2.48
C -0.32 0.42 -0.84
C 0.25 -0.65 -0.92
C 0.97 -1.90 -0.90
O 1.03 -2.67 -1.83
C -1.05 1.69 -0.80
N -2.05 1.87 -1.84
H 1.04 -1.88 3.50
H 2.59 -0.94 3.16
H 1.49 -2.11 0.05
H -0.33 2.50 -0.86
H -1.54 1.78 0.17
H -1.61 1.79 -2.75
H -2.74 1.13 -1.79

Changing bonds at start, saddle and product (Å; atoms numbered as listed): C1-H11 1.09, 1.60, 3.26; S2-C3 1.74, 2.29, 3.46; C5-H11 2.39, 1.20, 1.10